Calculated relative energies of isomers, kcal/mol (electronic energies, gas phase; best shapes found; ±0.6 kcal/mol)

NCC1=CCCS1(=O)=O  0.0
NCC1=CCC=S1(=O)O  44.1
NCC1=S(=O)(O)CC=C1  45.6
O=S12(O)CCC=C1CN2  57.2

N/C=C\C(=O)Br  0.0
N/C(C=O)=C\Br  14.4
[NH2+]=C/C([O-])=C/Br  38.0
N[C@H]1C(=O)[C@H]1Br  49.7

CN1CC(C(N)=S)CN1  0.0
C=NCC(CN)C(=N)S  2.8
CN1CC(C(=N)S)CN1  13.9

C[C@H]1[C@@H](C)C(O)=NC[C@H]1C  0.0
CC[C@H]1CCN=C(O)[C@@H]1C  0.9
C[C@H]1CCCN=C(O)[C@@H]1C  4.8
CC/C(C)=C(C)\C(O)=N/C  21.0
CC[C@H](C)[C@]1(C)CN=C1O  25.6
C=N/C(O)=C(/C)C(C)CC  30.7
CC[C@H](C)[C@@]1(C)C(=O)N1C  38.5